Isomers, calculated energies in eV (gas phase, no zero-point energy; best shapes found; machine-learned potential, ±0.03 eV)

isomer,energy
C[C@@H](CN)[C@@H]1CCP1O,0.00
CC[C@H](P=O)[C@@H](C)CN,0.03
CC(CN)CCCP=O,0.04